Calculated reaction energies (gas phase, no zero-point energy; reactants and products apart; closed-shell steps only)

CC1=CC=C=C1O

| product | reaction energy (kcal/mol) | kind |
|---|---|---|
| CC1=CC=CC1=O | -72.1 ± 2.0 | [1,3] hydrogen shift |
| CC1=C(O)C=C=C1 | -1.9 ± 2.0 | [1,5] hydrogen shift |
| CC1=C(O)C#CC1 | 15.5 ± 2.0 | [1,5] hydrogen shift |
| C=C1C=CC=C1O | -64.7 ± 2.0 | [1,5] hydrogen shift |

---

COCC1C=CC(=[OH+])N=C1

| product | reaction energy (kcal/mol) | kind |
|---|---|---|
| C=[O+]CC1C=NC(O)=CC1 | 32.0 ± 0.7 | [1,5] hydrogen shift |
| C[OH+][C@]12C=C[C@H](C=N1)CO2 | 24.4 ± 0.7 |  |

---

O[C@H]1O[C@H]2CC[C@@H]1C2

| product | reaction energy (kcal/mol) | kind |
|---|---|---|
| O=C[C@@H]1CC[C@H](O)C1 | 0.8 ± 0.3 |  |
| OC(O)C1CC=CC1 | 3.7 ± 0.3 |  |
| OC(O)C1C=CCC1 | 2.3 ± 0.3 |  |
| O=COC1CCCC1 | -9.3 ± 0.3 |  |
| OC[C@@]12CC[C@@H](C1)O2 | 26.1 ± 0.3 |  |

---

COC(ON)P[SiH3]

| product | reaction energy (kcal/mol) | kind |
|---|---|---|
| COC(P)ON[SiH3] | -1.8 ± 0.5 |  |
| CO/C=P\[SiH3].NO | 15.4 ± 0.5 |  |
| CO.NO/C=P/[SiH3] | 14.6 ± 0.5 | loss of methanol |
| CO/C=P/[SiH3].NO | 13.2 ± 0.5 |  |

---

BrC1=C[C@H]2N[C@@H]12.O=C(O)CF

| product | reaction energy (kcal/mol) | kind |
|---|---|---|
| O=C(CF)O[C@]1(Br)C[C@H]2N[C@H]21 | -31.0 ± 0.8 | addition |
| O/C(=C/F)O[C@]1(Br)C[C@H]2N[C@H]21 | -5.3 ± 0.8 | addition |
| O.O=C(CF)N1[C@H]2C(Br)=C[C@H]21 | 4.0 ± 0.8 |  |
| O/C(=C/F)O[C@H]1[C@H](Br)[C@@H]2N[C@@H]21 | -3.5 ± 0.8 | addition |
| O=C(CF)O[C@H]1[C@H](Br)[C@@H]2N[C@@H]21 | -32.0 ± 0.8 | addition |

---

C=C1SC(C)CC1=N

| product | reaction energy (kcal/mol) | kind |
|---|---|---|
| C=CCC(=N)C(C)=S | 17.6 ± 0.6 |  |
| CC1CC2=C(CN2)S1 | 34.3 ± 0.6 | ring closure (ring of 4) |
| C=C(S)C(=N)/C=C/C | 19.2 ± 0.6 |  |
| C=CCC(=N)C(=C)S | 23.1 ± 0.6 |  |
| C/C=C/C(=N)C(C)=S | 15.3 ± 0.6 |  |
| CC1=[S+]C(C)C=C1[NH-] | 36.6 ± 2.1 | [1,4] hydrogen shift |
| C=C(C#N)SC(C)C | 5.0 ± 0.6 |  |

---

Cl[SiH2]C1CO1

| product | reaction energy (kcal/mol) | kind |
|---|---|---|
| C=CO[SiH2]Cl | -41.5 ± 0.3 |  |
| O=CC[SiH2]Cl | -28.0 ± 0.3 |  |
| OC/C=[SiH]\Cl | 6.9 ± 0.3 |  |
| OC/C=[SiH]/Cl | 7.2 ± 0.3 |  |
| Cl[SiH2]C1[CH-][OH+]1 | 68.6 ± 0.3 | [1,2] hydrogen shift |

---

C=C=C=C(N)O.N/C=C(\F)CO

| product | reaction energy (kcal/mol) | kind |
|---|---|---|
| N[C@H]1[C@](F)(CO)CC#C[C@]1(N)O | -9.2 ± 0.8 | [4+2] cycloaddition |
| N[C@H]1CC#C[C@@](N)(O)[C@]1(F)CO | -6.7 ± 0.8 | [4+2] cycloaddition |
| C=C=C=C(O)N[C@H](N)[C@@H](F)CO | -18.2 ± 0.8 | addition |